Easiest reactions found, calculated (gas phase, no zero-point energy; reactants and products apart; closed-shell steps only; machine-learned potential)

{"reactant": "C=C(ON)[C@@H]1CCC[C@H]1CC", "reactions_kcal_mol": [{"product": "C=C=C1CCCC1CC.NO", "barrier": 83.7, "reaction_energy": 29.9, "error": 0.8}, {"product": "C=C1OCCC[C@@H](CC)[C@H]1N", "barrier": 112.5, "reaction_energy": -27.3, "error": 2.1}]}
{"reactant": "C#C[S+]1[BH2-]C1P.CC1(F)CP1O", "reactions_kcal_mol": [{"product": "CC1(F)CP1O/C=C/[S+]1[BH2-]C1P", "barrier": 46.5, "reaction_energy": -31.7, "error": 0.8, "type": "addition"}, {"product": "C=C(OP1CC1(C)F)[S+]1[BH2-]C1P", "barrier": 46.8, "reaction_energy": -29.6, "error": 0.9, "type": "addition"}]}
{"reactant": "C#C/C=C/CO.OCC1(S)C=C1", "reactions_kcal_mol": [{"product": "OCC=C=C=C[C@@H]1C[C@@]1(S)CO", "barrier": 25.7, "reaction_energy": -43.6, "error": 0.8, "type": "addition"}, {"product": "OCCC=C=CSC1(CO)C=C1", "barrier": 41.1, "reaction_energy": -22.5, "error": 0.9, "type": "addition"}]}
{"reactant": "C[C@@H]1CBC[C@H]1CN", "reactions_kcal_mol": [{"product": "BCC(CN)C(=C)C", "barrier": 38.7, "reaction_energy": 26.0, "error": 0.6}]}
{"reactant": "OC#CC#CNSCCl", "reactions_kcal_mol": [{"product": "N=C=CC#CO.S=CCl", "barrier": 34.7, "reaction_energy": 0.7, "error": 0.6}, {"product": "C=S.N=C=C(Cl)C#CO", "barrier": 53.9, "reaction_energy": 10.9, "error": 0.7}, {"product": "[O-]C=C=C=C=[NH+]SCCl", "barrier": 57.2, "reaction_energy": -1.1, "error": 0.6, "type": "[1,2] hydrogen shift"}]}
{"reactant": "N=NC1=NS1.OC1(Br)NSS1", "reactions_kcal_mol": [{"product": "OC1(Br)SS[NH+]1N/N=C1\\[N-]S1", "barrier": 32.5, "reaction_energy": 25.8, "error": 0.8, "type": "addition"}]}
{"reactant": "CC(C)(O)OC(=O)Cl", "reactions_kcal_mol": [{"product": "CC(C)=O.O=C(O)Cl", "barrier": 16.3, "reaction_energy": 11.2, "error": 0.6, "type": "loss of acetone"}, {"product": "C=C(C)O.O=C(O)Cl", "barrier": 34.9, "reaction_energy": 22.2, "error": 0.6}]}
{"reactant": "C=C(CCF)[C@@H]1N[C@]1(C)CC", "reactions_kcal_mol": [{"product": "C=C([CH-]/[NH+]=C(/C)CC)CCF", "barrier": 39.5, "reaction_energy": 14.3, "error": 0.8, "type": "ring opening"}]}
{"reactant": "FC1=C(F)ON1.O=NC1OC1=S", "reactions_kcal_mol": [{"product": "O=N[C@@H]1O[C@@]1(S)[C@@]1(F)ON=C1F", "barrier": 9.7, "reaction_energy": -43.3, "error": 0.8, "type": "addition"}, {"product": "O=N[C@@H]1O[C@@H]1S[C@@]1(F)ON=C1F", "barrier": 18.1, "reaction_energy": -38.8, "error": 0.9, "type": "addition"}]}
{"reactant": "CN(OCCF)C(N)=O", "reactions_kcal_mol": [{"product": "CN(OCCF)C(=N)O", "barrier": 51.2, "reaction_energy": 17.0, "error": 0.6, "type": "[1,3] hydrogen shift"}, {"product": "C/N=C(\\N)O.O=CCF", "barrier": 55.2, "reaction_energy": -8.5, "error": 0.6}, {"product": "C/N=C(/N)O.O=CCF", "barrier": 55.3, "reaction_energy": -5.8, "error": 0.6}, {"product": "C=NC(N)=O.OCCF", "barrier": 61.6, "reaction_energy": -13.8, "error": 0.6}, {"product": "C=CON(C)C(N)=O.F", "barrier": 74.0, "reaction_energy": 11.3, "error": 0.6, "type": "loss of hydrogen fluoride"}]}
{"reactant": "C[C@@]1(CS)CC[C@H]1F", "reactions_kcal_mol": [{"product": "CC1(CS)C=CC1.F", "barrier": 66.7, "reaction_energy": 19.4, "error": 0.6, "type": "loss of hydrogen fluoride"}, {"product": "C/C(=C/S)CCCF", "barrier": 72.6, "reaction_energy": -2.6, "error": 0.6}, {"product": "CC1(C)CSCC1F", "barrier": 80.2, "reaction_energy": -22.0, "error": 2.1}, {"product": "C=C(F)C(C)(C)CS", "barrier": 88.8, "reaction_energy": -4.2, "error": 2.1}]}
{"reactant": "C[C@@H]1C[C@@]1(C)[C@@H](P)P(C)S", "reactions_kcal_mol": [{"product": "CCC/C(C)=C\\P.CP=S", "barrier": 43.3, "reaction_energy": 11.4, "error": 0.7}, {"product": "CP=S.C[C@@H]1C[C@@]1(C)CP", "barrier": 62.1, "reaction_energy": 18.9, "error": 0.7}, {"product": "CC/C=C(\\C)C(P)P(C)S", "barrier": 67.6, "reaction_energy": -8.2, "error": 2.1}]}